Calculated relative energies of isomers, kJ/mol (electronic energies, gas phase; best shapes found)

CC1OC(=O)CC1S(C)=O < CS(=O)C1CCOC(=O)C1 < C=CC(CC(=O)O)S(C)=O < CSOC/C=C/CC(=O)O < C=C[C-](CC(=O)O)[S+](C)O < C[S+]1OCC[C-]1CC(=O)O < C=C[C-]1CC(O)(O)O[S+]1C
0, 24 ± 3, 44 ± 3, 60 ± 3, 130 ± 3, 165 ± 3, 213 ± 3

---

CN/C(=C\C=N)C(C)C < CN/C(=C/C=N)C(C)C < CNC1(C(C)C)C=CN1
0, 19 ± 3, 115 ± 3

---

SC1CCNC1 < CNC(C)C=S < CCNCC=S ≈ C[C@H]1NC[C@@H]1S < C[C@H](S)[C@H]1CN1 < CC1NC[CH-][SH+]1
0, 57 ± 2, 63 ± 2, 63 ± 2, 76 ± 2, 219 ± 2

---

CCN(C)/C=C(\C)C#N < CNCC/C=C(\C)C#N < C=NCC/C=C(\C)C=N < C=NCC/C=C(/C)C=N < CC(=C=N)C1CCN1C
0, 3 ± 3, 52 ± 3, 62 ± 3, 131 ± 3

---

C=CC1C=C(C)O[S+]1[CH2-] < C=CC(C#CC)S(C)=O < C=CC1(S(C)=O)C=C1C < C=CC(=C=[C-]C)[S+](C)O
0, 3 ± 3, 67 ± 3, 86 ± 3

---

C1C[SiH2]C1 < C/C=C\[SiH3] < C=CC[SiH3] < CC1C[SiH2]1
0, 18 ± 1, 20 ± 1, 59 ± 1

---

C=CC(OC(F)(F)F)S(C)=O < C=C[C-](OC(F)(F)F)[S+](C)O < C=CC(OC(F)(F)F)[S+]([CH2-])O
0, 104 ± 3, 118 ± 3

---

C=CC(CC#N)S(C)=O < CSOC/C=C/CC#N < C=CC1CC(=N)O[S+]1[CH2-] < C=C[C-](CC#N)[S+](C)O < C=CC(CC#N)[S+]([CH2-])O < C=C=NC/C=C\S(C)=O
0, 15 ± 3, 90 ± 3, 96 ± 3, 124 ± 3, 142 ± 3

---

CC1=CN(C)C(CO)C1=O < Cc1cn(C)c(CO)c1O < C[C@H]1C(=O)[C@@H]2CO[C@H]1N2C
0, 12 ± 3, 36 ± 3

---

C=C1CCCC1NC < C=CC(NC)C(=C)C < C=C(C)C1(NC)CC1 < C=C[C@]1(NC)C[C@H]1C < CN[C@H]1[C@H]2CC[C@@]12C
0, 64 ± 2, 79 ± 2, 90 ± 2, 106 ± 2